Isomers by computed energy, kJ/mol (electronic energies, gas phase; best shapes found; ±3 kJ/mol)

CC1=C([Si](C)(F)CN)C1 < CC1=C(F)[Si](C)(CN)C1 < C[C@H]1C[Si@]2(C)CN[C@]12F < C=[Si](CN)C(F)=C(C)C < C=C(C)/C(F)=[Si](/C)CN ≈ C=[Si](CN)C/C(C)=C/F
0, 92, 142, 218, 224, 224